Computed reactions, easiest found (electronic energies, gas phase; relative to separate molecules; products apart, ions in contact; closed-shell steps only)

From NCO/C(F)=N/S
* C=N.O=C(F)NS, ΔE = 0.20 ± 0.02 eV; activation energy 0.92 ± 0.02 eV

---

From CS(=O)C(=O)CC=O
* CSO.O=C=CC=O, ΔE = 0.63 ± 0.02 eV; activation energy 1.10 ± 0.03 eV
* CSOC(=O)CC=O, ΔE = -0.62 ± 0.02 eV; activation energy 2.49 ± 0.03 eV
* CS(=O)C(=O)/C=C/O, ΔE = 0.10 ± 0.02 eV; activation energy 2.63 ± 0.03 eV
* CS(=O)/C(O)=C/C=O, ΔE = -0.02 ± 0.02 eV; activation energy 2.95 ± 0.02 eV

---

From C[C@@H](CCN)C[C@@H](C)O
* C/C=C/C(C)CCN.O, ΔE = 0.51 ± 0.03 eV; activation energy 3.07 ± 0.03 eV
* CC(C)CCN.CC=O, ΔE = 0.55 ± 0.03 eV; activation energy 3.85 ± 0.03 eV
* C.CC(CC=O)CCN, ΔE = 0.44 ± 0.03 eV; activation energy 3.85 ± 0.03 eV
* C=N.CC(C)CC(C)O, ΔE = 0.87 ± 0.03 eV; activation energy 4.56 ± 0.03 eV
* C=CO.CC(C)CCN, ΔE = 0.96 ± 0.03 eV; activation energy 5.06 ± 0.03 eV

---

From C=C(N)CN(C)O
* CC(=[NH2+])CN(C)[O-], ΔE = 1.26 ± 0.02 eV; activation energy 1.34 ± 0.02 eV
* CN1CC(C)(N)O1, ΔE = 0.11 ± 0.02 eV; activation energy 2.04 ± 0.02 eV
* C=C(C)N.C=NO, ΔE = 0.40 ± 0.02 eV; activation energy 2.39 ± 0.02 eV
* C=NCC(=C)N.O, ΔE = -0.90 ± 0.02 eV; activation energy 2.61 ± 0.02 eV
* CC(=N)CN(C)O, ΔE = -0.15 ± 0.02 eV; activation energy 2.81 ± 0.02 eV

---

From C#COC(C)CC(C)C
* C/C=C/C(C)C.C=C=O, ΔE = -0.70 ± 0.02 eV; activation energy 1.34 ± 0.02 eV
* C=C=O.C=CCC(C)C, ΔE = -0.61 ± 0.02 eV; activation energy 1.37 ± 0.02 eV
* C[C@@H]1CC[C]O[C@@H](C)C1, ΔE = 0.33 ± 0.02 eV; activation energy 2.82 ± 0.09 eV

---

From O=C(CF)CC(=O)B(O)O
* C=C(CF)OB(O)O.[C-]#[O+], ΔE = -0.70 ± 0.03 eV; activation energy 0.81 ± 0.03 eV
* O=C(/C=C(/O)B(O)O)CF, ΔE = -0.32 ± 0.03 eV; activation energy 2.54 ± 0.03 eV
* C=C(O)B(O)O.O=C=CF, ΔE = 1.96 ± 0.03 eV; activation energy 2.75 ± 0.03 eV
* O=C(C/C(O)=C\F)B(O)O, ΔE = 0.44 ± 0.03 eV; activation energy 3.03 ± 0.03 eV
* O=C(F)CCC(=O)B(O)O, ΔE = -0.85 ± 0.03 eV; activation energy 3.54 ± 0.03 eV

---

From C/C(F)=C\Br
* C=C=CBr.F, ΔE = 1.21 ± 0.02 eV; activation energy 3.30 ± 0.02 eV
* CC#CBr.F, ΔE = 1.33 ± 0.02 eV; activation energy 3.42 ± 0.02 eV
* C=C(F)CBr, ΔE = -0.01 ± 0.02 eV; activation energy 3.78 ± 0.02 eV
* Br.FC1=CC1, ΔE = 2.57 ± 0.02 eV; activation energy 4.35 ± 0.02 eV

---

From CCCOC(C)OC(=O)O
* C=COCCC.O=C(O)O, ΔE = 0.85 ± 0.02 eV; activation energy 1.63 ± 0.02 eV
* C=CC.CC(O)OC(=O)O, ΔE = 0.71 ± 0.02 eV; activation energy 3.04 ± 0.02 eV
* C=COC(=O)O.CCCO, ΔE = 1.13 ± 0.02 eV; activation energy 3.28 ± 0.02 eV
* CC(CCCO)OC(=O)O, ΔE = -0.05 ± 0.02 eV; activation energy 5.00 ± 0.09 eV

---

From CCN/C(C)=C(\C)OC
* C=C(OC)/C(C)=N/CC.[H][H], ΔE = 1.15 ± 0.03 eV; activation energy 2.74 ± 0.03 eV
* CCNC(C)(C)C(C)=O, ΔE = -1.07 ± 0.03 eV; activation energy 3.13 ± 0.09 eV
* C=C.CO/C(C)=C(\C)N, ΔE = 0.84 ± 0.03 eV; activation energy 3.23 ± 0.03 eV

---

From C=C/C=C(/C)S.N=C1CCN1N
* C/C(S)=C/CCNC1=CCN1N, ΔE = 0.05 ± 0.04 eV; activation energy 2.27 ± 0.04 eV
* C/C=C\C(C)=[SH+].[NH-]C1=CCN1N, ΔE = 2.38 ± 0.09 eV; activation energy 2.57 ± 0.09 eV
* CC(S)/C=C/CNN1CCC1=N, ΔE = -0.46 ± 0.04 eV; activation energy 2.82 ± 0.04 eV

---

From [O-]C(/C=C/C(F)(F)F)OO
* O=CC([CH-]C(F)(F)F)OO, ΔE = 0.45 ± 0.03 eV; activation energy 0.65 ± 0.03 eV

---

From BrN=C1CC1.NO[C@@H]1C[C@H]1F
* NO[C@@H]1C[C@@H](F)C2(CC2)N1Br, ΔE = -2.51 ± 0.03 eV; activation energy 2.00 ± 0.03 eV